Isomers by computed energy, kcal/mol (gas phase, electronic energies; best shapes found; machine-learned potential)

isomer,energy
C=C1CC[C@H](NC)[C@H]1C,0
C=C(CC)C(C)/C=N/C,9 ± 1
C=C(CC)/C(C)=C/NC,9 ± 1

---

isomer,energy
C[C@@]1(N)C[C@@H]([O-])CO1,0
CC(N)(O)/C=C/C[O-],14 ± 1
C[C@](N)([O-])C[C@@H]1CO1,17 ± 1
CC(N)(O)C[C-]1CO1,40 ± 1

---

isomer,energy
C=C1CC(O)[C]O1,0
C=C(C)OC#CO,6 ± 1
CC1=[O+][C-]=C(O)C1,11 ± 1

---

isomer,energy
C=C(C(=N)N)C(C)[SiH3],0
C[C@H]1[SiH2][C@]1(C)C(=N)N,10 ± 1
CC1=C([NH-])[NH2+][SiH2]C1C,15 ± 1
C[C@H]1[SiH-][C@]1(C)C(N)=[NH2+],21 ± 1

---

isomer,energy
NC1CCCC23O[S+]2[C-]13,0
C[CH-]/C(N)=C1/[S+]2OC12C,7 ± 1
C=C([O-])C(=S)C(=[NH2+])CC,9 ± 2
C=C1OS/C1=C(\N)CC,10 ± 1

---

isomer,energy
C#CCC([O-])(O)OSC,0
C#CCC([O-])(OO)SC,46 ± 1
C#CC([O-])(COO)SC,56 ± 1